Computed reactions and their energies (gas phase, electronic energies; reactants and products apart; closed-shell steps only)

{"reactant": "C[C@]1(OC=O)C[C@@H](O)O1", "reactions_kj_mol": [{"product": "CC(=O)CC=O.O=CO", "reaction_energy": 7, "error": 2, "type": "loss of formic acid"}, {"product": "CC(O)(CC=O)OC=O", "reaction_energy": -33, "error": 2}, {"product": "CC1=CC(O)O1.O=CO", "reaction_energy": 118, "error": 2, "type": "loss of formic acid"}, {"product": "C=C1CC(O)O1.O=CO", "reaction_energy": 100, "error": 2, "type": "loss of formic acid"}, {"product": "C=CO.CC(=O)OC=O", "reaction_energy": 49, "error": 2, "type": "retro-[2+2] cycloaddition"}]}

{"reactant": "C=C(O)CC(CC)CN", "reactions_kj_mol": [{"product": "CCC(CN)CC(C)=O", "reaction_energy": -48, "error": 3, "type": "[1,3] hydrogen shift"}, {"product": "C#CCC(CC)CN.O", "reaction_energy": 132, "error": 3, "type": "loss of water"}, {"product": "C=C=CC(CC)CN.O", "reaction_energy": 127, "error": 3, "type": "loss of water"}, {"product": "C=C=O.CCC(C)CN", "reaction_energy": 77, "error": 3, "type": "loss of ketene"}]}

{"reactant": "C[C@]12N[C@H]1C(C(=O)F)=NO2", "reactions_kj_mol": [{"product": "CC1=[NH+]C=C(C(=O)F)[N-]O1", "reaction_energy": 49, "error": 3, "type": "ring opening"}, {"product": "CC(=N)/C=C(\\N=O)C(=O)F", "reaction_energy": 68, "error": 3}]}

{"reactant": "C=C(CS)C(C)(OC)PC", "reactions_kj_mol": [{"product": "C=O.CP/C(C)=C(\\C)CS", "reaction_energy": 28, "error": 3, "type": "loss of formaldehyde"}, {"product": "CO[C@](C)(PC)[C@@]1(C)CS1", "reaction_energy": -17, "error": 3}, {"product": "C=C(CS)/C(C)=P/C.CO", "reaction_energy": 47, "error": 3, "type": "loss of methanol"}, {"product": "CO[C@]1(C)P(C)[C@@]1(C)CS", "reaction_energy": -19, "error": 3}, {"product": "C=C(CS)/C(C)=P\\C.CO", "reaction_energy": 53, "error": 3, "type": "loss of methanol"}, {"product": "COC(C)(PC)C1CSC1", "reaction_energy": -8, "error": 3}, {"product": "C=C(CS)C(=C)PC.CO", "reaction_energy": 57, "error": 3, "type": "loss of methanol"}, {"product": "CP[C@]1(C)OC[C@]1(C)CS", "reaction_energy": -16, "error": 3}]}

{"reactant": "CC/C(N)=C(/N)O", "reactions_kj_mol": [{"product": "CC/C(N)=C(/[NH3+])[O-]", "reaction_energy": 76, "error": 2, "type": "[1,3] hydrogen shift"}, {"product": "C/C=C(/N)C(N)=O.[H][H]", "reaction_energy": 38, "error": 2, "type": "loss of hydrogen"}, {"product": "C.C=C(N)C(N)=O", "reaction_energy": -36, "error": 2, "type": "loss of methane"}, {"product": "CCC(N)=C=N.O", "reaction_energy": 113, "error": 2, "type": "loss of water"}, {"product": "CCC(=N)C(=N)O.[H][H]", "reaction_energy": 73, "error": 2, "type": "loss of hydrogen"}]}

{"reactant": "CC(N)(Cl)C(Cl)Cl", "reactions_kj_mol": [{"product": "CC(=N)C(Cl)Cl.Cl", "reaction_energy": 65, "error": 2, "type": "loss of hydrogen chloride"}, {"product": "CC(N)=C(Cl)Cl.Cl", "reaction_energy": 70, "error": 2, "type": "loss of hydrogen chloride"}, {"product": "C=C(N)C(Cl)Cl.Cl", "reaction_energy": 80, "error": 2, "type": "loss of hydrogen chloride"}, {"product": "C[C@]1(Cl)N[C@@H]1Cl.Cl", "reaction_energy": 124, "error": 2, "type": "loss of hydrogen chloride"}, {"product": "CC([NH3+])(Cl)[C-](Cl)Cl", "reaction_energy": 259, "error": 2, "type": "[1,3] hydrogen shift"}]}

{"reactant": "C=C/C=C/NC.C[C@H]1[C@@H](Cl)[C@H]1Br", "reactions_kj_mol": [{"product": "C/C=C\\[C@@H](NC)[C@]1(Br)[C@@H](C)[C@H]1Cl", "reaction_energy": -77, "error": 4, "type": "addition"}]}

{"reactant": "COC(C)(N)C(=O)C=O", "reactions_kj_mol": [{"product": "CO[C@]1(C)N[C@@H](O)C1=O", "reaction_energy": 36, "error": 3}, {"product": "CC(=N)C(=O)C=O.CO", "reaction_energy": 67, "error": 3, "type": "loss of methanol"}, {"product": "CC1(N)OCO/C1=C\\O", "reaction_energy": -17, "error": 3}, {"product": "C[C@]1(N)OC[C@H](O)C1=O", "reaction_energy": -63, "error": 3}]}

{"reactant": "N#COC1=CCPNC1", "reactions_kj_mol": [{"product": "C1=CCPNC=1.N=C=O", "reaction_energy": 81, "error": 3, "type": "loss of isocyanic acid"}, {"product": "N#CO/C(=C/C=P)CN", "reaction_energy": 90, "error": 3}, {"product": "[C]1NP2CC=C(CN2)O1", "reaction_energy": 116, "error": 3}, {"product": "C1=CCPNC=1.N#CO", "reaction_energy": 184, "error": 3}, {"product": "N=C1OC2=CCPN1C2", "reaction_energy": 87, "error": 3}]}

{"reactant": "C=C(CC)OC(N)(OC)SC", "reactions_kj_mol": [{"product": "C=C(O)CC.COC(=N)SC", "reaction_energy": 16, "error": 3}, {"product": "CCC(C)=O.COC(=N)SC", "reaction_energy": -32, "error": 3}, {"product": "C=C(CC)OC(=N)OC.CS", "reaction_energy": 35, "error": 3, "type": "loss of methanethiol"}, {"product": "C=C(CC)OC(=N)SC.CO", "reaction_energy": 46, "error": 3, "type": "loss of methanol"}, {"product": "C=C(N)CC.COC(=O)SC", "reaction_energy": -54, "error": 3}, {"product": "C=C(CC)OC.COC(N)=S", "reaction_energy": 3, "error": 3}]}

{"reactant": "C=C(NSC)OC", "reactions_kj_mol": [{"product": "C=S.COC(C)=N", "reaction_energy": 18, "error": 2}, {"product": "CO/C(C)=N\\SC", "reaction_energy": -40, "error": 2, "type": "[1,3] hydrogen shift"}, {"product": "C=C(N)OC.C=S", "reaction_energy": 70, "error": 2}]}

{"reactant": "C[C@H]1N[C@@]1(C)C#CF", "reactions_kj_mol": [{"product": "C=CNC(C)=C=CF", "reaction_energy": -102, "error": 2}]}